Calculated reaction energies (gas phase, electronic energies; closed-shell steps only; ±0.03 eV)

Reactions of CC[C@]1(S)ONCN[C@H]1S
* CC[C@]1(S)ONC[NH2+][C@H]1[S-], reaction energy +0.61 eV
* CCC(=S)C(S)NCNO, reaction energy +0.38 eV
* C/C=C(/S)C(S)NCNO, reaction energy +0.52 eV
* CC[C@]1(S)O[C@H](N)N[C@H]1S, reaction energy -1.71 eV

* * *

Reactions of NC1=C(CC=O)SC1
* C=C(N)C(=S)CC=O, reaction energy -0.20 eV
* OC1CC2=C(CS2)N1, reaction energy +0.46 eV
* NC1=C(/C=C/O)SC1, reaction energy +0.32 eV
* CSC(=C=N)CC=O, reaction energy +0.46 eV

* * *

Reactions of S=C=C1CN2CCC1C2
* S=C[C@]12CN3C[C@H]1[C@H]2C3, reaction energy -0.11 eV
* C=NCC(=C=S)C1CC1, reaction energy +1.16 eV